Easiest reactions found, calculated (gas phase, electronic energies; reactants and products apart; closed-shell steps only)

CC#CCSC.NCC(=S)CBr
- C=C=C(CSC)SC(CN)CBr: ΔE = -20.2 ± 0.8 kcal/mol; barrier 21.9 ± 0.8 kcal/mol  (addition)
- CSCC1=CCC(CN)(CBr)S1: ΔE = -55.2 ± 0.8 kcal/mol; barrier 61.6 ± 0.8 kcal/mol
- CSC[C@@H]1NC[C@]2(CBr)S[C@]12C: ΔE = -55.8 ± 0.9 kcal/mol; barrier 78.4 ± 2.2 kcal/mol
CC(=O)NCOO.CC(=O)O
- CC(=O)OC(C)(O)NCOO: ΔE = +6.1 ± 0.8 kcal/mol; barrier 11.4 ± 0.8 kcal/mol  (addition)
- C/C(=N/COO)OC(C)(O)O: ΔE = +20.2 ± 0.8 kcal/mol; barrier 51.4 ± 0.8 kcal/mol  (addition)
O/C=C1/CCN1.OCOC#CF
- OCO/C=C(\F)C(O)C1=NCC1: ΔE = -71.1 ± 0.8 kcal/mol; barrier 16.7 ± 0.8 kcal/mol  (addition)
CSC(N)C=S.OC[SiH]1CC1
- CS[C@@H]1N[Si@H](CO)CC[C@H]1S: ΔE = -74.6 ± 0.8 kcal/mol; barrier 18.6 ± 0.8 kcal/mol
- CC[Si@@H](CO)N[C@H](C=S)SC: ΔE = -57.0 ± 0.8 kcal/mol; barrier 27.3 ± 0.8 kcal/mol
- CC[Si@@H](C=O)SC[C@@H](N)SC: ΔE = -61.8 ± 0.8 kcal/mol; barrier 32.9 ± 0.8 kcal/mol
- CC[Si@@H](CO)CS[C@H](N)C=S: ΔE = -40.6 ± 0.8 kcal/mol; barrier 55.1 ± 0.8 kcal/mol
F[C@@H]1O[C@H]2CO[C@@H]12
- C=COC(F)C=O: ΔE = -17.6 ± 0.5 kcal/mol; barrier 55.5 ± 2.1 kcal/mol
- O=CCO/C=C/F: ΔE = -7.3 ± 0.5 kcal/mol; barrier 57.1 ± 2.1 kcal/mol
- C1=COC1.O=CF: ΔE = +2.3 ± 0.5 kcal/mol; barrier 62.1 ± 0.5 kcal/mol  (retro-[2+2] cycloaddition)
- F[C@@H]1[C@H]2OC[C@@H]1O2: ΔE = -3.1 ± 0.5 kcal/mol; barrier 68.7 ± 0.5 kcal/mol
- C1=C2OCC2O1.F: ΔE = +60.4 ± 0.5 kcal/mol; barrier 79.0 ± 0.5 kcal/mol  (loss of hydrogen fluoride)
C=C=C(C)C1=CNC1=S
- C=C=C(C)C(=C=S)C=N: ΔE = -9.4 ± 0.7 kcal/mol; barrier 15.7 ± 0.6 kcal/mol  (ring opening)
- C#C/C(C)=C1\CNC1=S: ΔE = -14.9 ± 0.6 kcal/mol; barrier 42.9 ± 0.6 kcal/mol  ([1,5] hydrogen shift)
- C#CC(C)=C=C.N=C=S: ΔE = +8.9 ± 0.6 kcal/mol; barrier 55.5 ± 0.6 kcal/mol  (retro-[2+2] cycloaddition)
- C=C=C(C)C1=C(S)N=C1: ΔE = +25.6 ± 0.6 kcal/mol; barrier 59.1 ± 0.7 kcal/mol  ([1,5] hydrogen shift)